Isomers by computed energy, kJ/mol (gas phase, no zero-point energy; best shapes found; ±3 kJ/mol)

| isomer | energy |
|---|---|
| CC1(CN)C=C([O-])C=CC1=O | 0 |
| CCC1(N)C=C([O-])C=CC1=O | 3 |
| CCC1=CC([O-])=CC(N)C1=O | 4 |
| C=CC(=O)/C=C(/CC)C(=N)[O-] | 24 |
| CCC1=CC(=O)C=CC1(N)[O-] | 31 |
| CC/[C-]=C/C(=O)/C=C\C(N)=O | 125 |

---

| isomer | energy |
|---|---|
| C/C=N\CC(Cl)NC(=O)NO | 0 |
| C=N[C@@H](C)[C@](O)(NO)C(=N)Cl | 108 |
| C[C@@H]1NC[C@@]2(Cl)N[C@@]2(O)NO1 | 139 |
| C/C=N\C[C@@]1(Cl)N[C@@]1(O)NO | 177 |

---

| isomer | energy |
|---|---|
| C=C1SCNC1(C)C=C=O | 0 |
| C[C@@]12NCS[C@]1(C)C2=C=O | 58 |
| C=C1SCNC1(C)C#CO | 138 |
| C=C1SC[NH2+]C1(C)C#C[O-] | 183 |
| C=NC(C)(C#CO)C(C)=S | 196 |
| C=NC(C)(C#CO)C(=C)S | 207 |
| C#CSCNC(C)=C=CO | 236 |

---

| isomer | energy |
|---|---|
| C[C@@]1(O)C[C@@H](CCC#N)CN1 | 0 |
| CC(=O)CC(CN)CCC#N | 14 |
| C/C(O)=C/C(CN)CCC#N | 36 |
| C=C(O)CC(CN)CCC#N | 65 |
| C[C@@]1(O)C[C@H](CN)CC=C=N1 | 169 |